Isomers, calculated energies in kJ/mol (electronic energies, gas phase; best shapes found; ±3 kJ/mol)

isomer,energy
CC/N=C(\CPO)NC,0
CCN(P[O-])/C(C)=[NH+]\C,27
CC/N=C(\C)[NH+](C)P[O-],57
CCN/C(CP[O-])=[NH+]\C,57

isomer,energy
C=C[C@]12OC(=O)SN1[C@@H]2O,0
C=C=C(C=O)OC(=O)SN,30
C=C=C1OC(=O)SNC1O,38
CC#COC(=O)SNC=O,49
C=C=C1O[C@]2(O)O[C@H]1NS2,93